Calculated barriers (gas phase, electronic energies; closed-shell steps only; from a machine-learned potential)

Reactions of C=CC(Cl)C=C=N

| product | barrier (kJ/mol) | kind |
|---|---|---|
| C=C/C=C/C#N.Cl | 111 ± 2 | loss of hydrogen chloride |
| N=C1C[C@@H]2[C@@H](Cl)[C@H]12 | 155 ± 2 |  |
| C[C@@H]1[C@@H](Cl)[C@H]1C#N | 196 ± 2 |  |
| C=CC(Cl)CC#N | 271 ± 2 |  |

Reactions of CSC(C)(C)CCF

| product | barrier (kJ/mol) | kind |
|---|---|---|
| C=CC(C)(C)SC.F | 267 ± 2 | loss of hydrogen fluoride |
| C=C(C)CCF.CS | 284 ± 2 | loss of methanethiol |
| CC(C)=CCF.CS | 286 ± 2 | loss of methanethiol |
| C=S.CC(C)CCF | 303 ± 9 |  |
| C.CC1(C)CC(F)S1 | 373 ± 9 | loss of methane |
| CSCC(C)CCF | 411 ± 9 |  |

Reactions of C=CC(C)(F)/N=C\C

| product | barrier (kJ/mol) | kind |
|---|---|---|
| C=CC(=C)/N=C\C.F | 183 ± 3 | loss of hydrogen fluoride |
| C=C/N=C(\C)C=C.F | 196 ± 3 | loss of hydrogen fluoride |

Reactions of C/N=C1/[C@@H](O)[C@H]1C(=S)C#N

| product | barrier (kJ/mol) | kind |
|---|---|---|
| C/N=C(C=O)\C=C(/S)C#N | 5 ± 3 |  |
| C/N=C1\SC(C#N)=CC1O | 24 ± 3 | [1,3] shift of a group |